Easiest reactions found, calculated (gas phase, no zero-point energy; reactants and products apart; closed-shell steps only)

{"reactant": "O=C(O)[C@@]12CCCN1[C@]2(F)Br", "reactions_kj_mol": [{"product": "O=C(O)[C@@]1([C@@H](F)Br)CCC=N1", "barrier": 265, "reaction_energy": -87, "error": 9}, {"product": "C=NC(F)(Br)C1(C(=O)O)CC1", "barrier": 287, "reaction_energy": 13, "error": 9}, {"product": "O=C(O)[C@@H]1CCC=N[C@]1(F)Br", "barrier": 373, "reaction_energy": -101, "error": 9}]}

---

{"reactant": "C=NCCBr", "reactions_kj_mol": [{"product": "Br.C=CN=C", "barrier": 250, "reaction_energy": 76, "error": 2, "type": "loss of hydrogen bromide"}, {"product": "C=NC(C)Br", "barrier": 264, "reaction_energy": -18, "error": 2}, {"product": "C=CBr.C=N", "barrier": 273, "reaction_energy": 100, "error": 2}, {"product": "C=[NH+][CH-]CBr", "barrier": 291, "reaction_energy": 103, "error": 2, "type": "[1,2] hydrogen shift"}, {"product": "C=C.C=NBr", "barrier": 328, "reaction_energy": 165, "error": 8, "type": "loss of ethylene"}]}

---

{"reactant": "Br.[SiH3]C1=CCC1", "reactions_kj_mol": [{"product": "[SiH3]C1(Br)CCC1", "barrier": 119, "reaction_energy": -99, "error": 2, "type": "addition"}, {"product": "[SiH3][C@@H]1CC[C@H]1Br", "barrier": 125, "reaction_energy": -98, "error": 2, "type": "addition"}, {"product": "Br[SiH2]C1=CCC1.[H][H]", "barrier": 143, "reaction_energy": -82, "error": 2}]}

---

{"reactant": "CC(=S)N(C)C(=N)N", "reactions_kj_mol": [{"product": "C=C([S-])N(C)C(N)=[NH2+]", "barrier": 133, "reaction_energy": 71, "error": 2, "type": "[1,5] hydrogen shift"}, {"product": "C/N=C(\\C)S.N=C=N", "barrier": 176, "reaction_energy": 123, "error": 2}, {"product": "C/N=C(/C)S.N=C=N", "barrier": 221, "reaction_energy": 111, "error": 3}, {"product": "CC(=S)[NH+](C)C(=N)[NH-]", "barrier": 225, "reaction_energy": 176, "error": 2, "type": "[1,3] hydrogen shift"}, {"product": "CNC(C)=S.N=C=N", "barrier": 232, "reaction_energy": 67, "error": 2}, {"product": "CNC(C)=S.N#CN", "barrier": 298, "reaction_energy": 53, "error": 2}]}

---

{"reactant": "CC(=O)Nc1cccnc1CO", "reactions_kj_mol": [{"product": "C/C(O)=N\\c1cccnc1CO", "barrier": 185, "reaction_energy": 44, "error": 4, "type": "[1,3] hydrogen shift"}, {"product": "C.O=C=Nc1cccnc1CO", "barrier": 353, "reaction_energy": 68, "error": 4, "type": "loss of methane"}, {"product": "CC1=NC2=CC=C[N-]C2(C[OH2+])O1", "barrier": 417, "reaction_energy": 414, "error": 4}]}

---

{"reactant": "C1=CCC1.O=CO", "reactions_kj_mol": [{"product": "O=COC1CCC1", "barrier": 138, "reaction_energy": -93, "error": 1, "type": "addition"}, {"product": "OC(O)C1C=CC1", "barrier": 181, "reaction_energy": -15, "error": 1, "type": "addition"}, {"product": "OCOC1C=CC1", "barrier": 230, "reaction_energy": 38, "error": 1, "type": "addition"}, {"product": "O=C[C@@H]1CC[C@@H]1O", "barrier": 232, "reaction_energy": -45, "error": 1}]}